Calculated reactions (electronic energies, gas phase; products apart; closed-shell steps only; from a machine-learned potential)

C=C1CC(/N=[N:1]/C=S)=C1[OH:2]>>C=C1C/C(=N/[NH:1]C=S)C1=[O:2]
broken O2–H3; formed N1–H3
Ea = 16 ± 3 kJ/mol   energy change -81 ± 3 kJ/mol

C=[C:1]1C(O)=C(/N=N/C=S)[CH2:2]1>>C=[C:1]=C(O)C(/N=N/C=S)=[CH2:2]
broken C1–C2
Ea = 186 ± 3 kJ/mol   energy change 80 ± 3 kJ/mol

C=C1[CH2:1][C:2](/N=N/C=S)=[C:3]1O>>C=C1[CH2:1][C:3]1(O)[C:2]#[N+]/N=C/[S-]
broken C1–C2; formed C1–C3
Ea = 273 ± 3 kJ/mol   energy change 166 ± 3 kJ/mol

S=C/N=N/C1=C([OH:2])C(=[CH2:1])C1>>S=CN=[N+]=C1CC([CH3:1])=C1[O-:2]
broken O2–H3; formed C1–H3
Ea = 298 ± 3 kJ/mol   energy change 129 ± 9 kJ/mol

C=[C:1]1CC(/N=N/C=S)=[C:2]1[OH:3]>>C=[CH:1]CC(/N=N/C=S)=[C:2]=[O:3]
broken C1–C2, O3–H4; formed C1–H4
Ea = 344 ± 3 kJ/mol   energy change -12 ± 3 kJ/mol

C[NH:1][CH:2](N)[NH:3]CN(O)CCl>>C[NH2:1].N/[CH:2]=[N:3]/CN(O)CCl
broken N1–C2, N3–H4; formed N1–H4
Ea = 240 ± 3 kJ/mol   energy change 38 ± 3 kJ/mol

C[NH:1][CH:2](N)[NH:3]CN(O)CCl>>C/[N:1]=[CH:2]/N.ON(CCl)C[NH2:3]
broken N1–H4, C2–N3; formed N3–H4
Ea = 256 ± 3 kJ/mol   energy change 30 ± 3 kJ/mol

CNC(N)N[CH2:1][N:2](CCl)[OH:3]>>CNC(N)N/[CH:1]=[N:2]/CCl.[OH2:3]
broken C1–H4, N2–O3; formed O3–H4
Ea = 271 ± 3 kJ/mol   energy change -142 ± 3 kJ/mol

CNC(N)N[CH2:1][N:2](CCl)[OH:3]>>CNC(N)N/[CH:1]=[N:2]\CCl.[OH2:3]
broken C1–H4, N2–O3; formed O3–H4
Ea = 291 ± 3 kJ/mol   energy change -111 ± 3 kJ/mol

CNC(N)N[CH2:1][N:2](CCl)[OH:3]>>CNC(N)N[CH3:1].ClC[N:2]=[O:3]
broken C1–N2, O3–H4; formed C1–H4
Ea = 457 ± 3 kJ/mol   energy change 130 ± 3 kJ/mol

CCC(OC)C(=C(N)[NH2:2])[NH2:1]>>CCC(OC)/C(=C(\N)[NH-:2])[NH3+:1]
broken N2–H3; formed N1–H3
Ea = 126 ± 3 kJ/mol   energy change 123 ± 3 kJ/mol

CC[CH:1](C(N)=C(N)[NH2:3])[O:2]C>>CC/[CH:1]=C(/N)C(N)=[NH:3].C[OH:2]
broken C1–O2, N3–H4; formed O2–H4
Ea = 147 ± 3 kJ/mol   energy change 36 ± 3 kJ/mol

CC[CH:1](OC)C(N)=C(N)[NH2:2]>>CC/[C:1](OC)=C(/N)C(N)=[NH:2].[H:3][H:4]
broken C1–H3, N2–H4; formed H3–H4
Ea = 256 ± 3 kJ/mol   energy change 105 ± 3 kJ/mol

CO[CH:2](C(N)=C(N)[NH2:3])[CH2:1]C>>CO/[CH:2]=C(\N)C(N)=[NH:3].C[CH3:1]
broken C1–C2, N3–H4; formed C1–H4
Ea = 274 ± 3 kJ/mol   energy change 43 ± 3 kJ/mol